Loss of methanol: 12 computed examples (gas phase, electronic energies; products apart; closed-shell steps only; machine-learned potential, ±0.6 kcal/mol)

barrier, reaction energy in kcal/mol
COC1(C)CCCON1CN → C=C1CCCON1CN.CO: 56.9, 18.9
CC/C(=C\NOC)NSS → CCC(=C=N)NSS.CO: 69.2, -9.4
CON(C)C(N)O → C=NC(N)O.CO: 59.6, -14.4
CC/C(=C\N)C(C)(S)OC → CC/C(=C\N)C(C)=S.CO: 39.2, 5.2
COC1COP1C → CO.CP12=CC1O2: 75.3, 14.4
CO[C@@](C)(N)[C@H](O)PC → CO.CPC(O)C(C)=N: 56.5, 12.4
C=C1S[C@@H]2ON1C[C@H]2OC → C=C1SC2C=CN1O2.CO: 72.2, 25.4
COC=C=C(F)PC → C#C/C(F)=P\C.CO: 63.1, 18.5
COC(N)(F)N=N → CO.N=NC(=N)F: 61.7, 23.9
CON1CC=C(C)CC1 → CC1=CC=NCC1.CO: 56.3, -20.2
CCC(C)C(=N)OC → CCC(C)C#N.CO: 65.9, 11.3
CCON(CS)CNOC → CCON(C=N)CS.CO: 61.9, -28.3